[R]C=CC=C with hydrogen chloride (addition): computed barriers for 6 substituents R (gas phase, electronic energies; relative to separate molecules; lowest routes found; from a machine-learned potential, ±2 kJ/mol)

R = carbamoyl: C=C/C=C/C(N)=O.Cl → C/C=C\C(Cl)C(N)=O

| R | barrier (kJ/mol) | reaction energy (kJ/mol) |
|---|---|---|
| dimethylphosphino | 99 | -61 |
| 2-thienyl | 105 | -39 |
| methoxymethyl | 106 | -64 |
| carbamoyl | 115 | -52 |
| chloromethyl | 115 | -60 |
| propynyl | 118 | -37 |